Isomers, calculated energies in kcal/mol (electronic energies, gas phase; best shapes found; machine-learned potential, ±0.6 kcal/mol)

| isomer | energy |
|---|---|
| C=CCC(=C=S)C#N | 0.0 |
| N#C[C@]12C[C@H]1CC2=S | 3.8 |
| S=C1C2=C=NCC1C2 | 58.1 |

| isomer | energy |
|---|---|
| C=C1CON(C)/C1=C/F | 0.0 |
| CO/C=C1/C(=C\F)N1C | 19.2 |
| C#C/C(=C\F)N(C)OC | 32.4 |

| isomer | energy |
|---|---|
| C=C(C#N)C=S | 0.0 |
| CC(=C=S)C#N | 0.8 |
| N#CC1CC1=S | 18.6 |
| CC1=C(C#N)S1 | 27.4 |
| N#CC1=C(S)C1 | 29.8 |
| N=C1CC1=C=S | 42.8 |
| CC1=C=S2=NC=21 | 71.5 |

| isomer | energy |
|---|---|
| O=C1C[C@]2(BO)C[C@H]12 | 0.0 |
| C=C(O)C1=C(BO)C1 | 25.9 |
| C=C(BO)CC#CO | 28.9 |
| C=C1[C@@]2(BO)C[C@@]12O | 33.1 |
| OBC12CC(O)=C1C2 | 52.3 |

| isomer | energy |
|---|---|
| CCCC(=O)CNC | 0.0 |
| CNCC1CCCO1 | 6.5 |
| CNCCCCC=O | 6.7 |
| C=CCC(O)CNC | 15.2 |
| CNC/C=C/CCO | 18.6 |
| C[NH+]1CCCC([O-])C1 | 44.6 |

| isomer | energy |
|---|---|
| CCOC1=COC(C)C1=N | 0.0 |
| C=C/C(N)=C(/C=O)OCC | 1.3 |
| C=CC(=N)/C(=C\O)OCC | 8.6 |